Isomers by computed energy, kcal/mol (gas phase, electronic energies; best shapes found; ±0.6 kcal/mol)

isomer,energy
C=C1CCC/C1=C/S,0
C=C(C=C=S)CCC,15
C=C(C#CS)CCC,29
C=C1CCCC1[C]S,49